Easiest reactions found, calculated (electronic energies, gas phase; relative to separate molecules)

C#Cc1ccncc1.C=CO
→ O=CC/C=C/c1ccncc1: ΔE = -45.4 ± 0.8 kcal/mol, activation energy 27.6 ± 0.8 kcal/mol
→ C#CC1=C[C@H]2C[C@H](O)[C@@H]1C=N2: ΔE = -5.0 ± 0.8 kcal/mol, activation energy 31.1 ± 0.8 kcal/mol
→ O[C@H]1C=C=C2C=CN=C[C@H]2C1: ΔE = 10.4 ± 0.8 kcal/mol, activation energy 39.7 ± 2.2 kcal/mol
→ C#CC1=CC=NC(CC=O)C1: ΔE = -2.8 ± 0.8 kcal/mol, activation energy 42.9 ± 0.8 kcal/mol
→ C#CC1(CC=O)C=CN=CC1: ΔE = 5.2 ± 0.8 kcal/mol, activation energy 48.0 ± 0.8 kcal/mol
→ C#CC12C=CN(C=C1)CC2O: ΔE = 19.0 ± 0.8 kcal/mol, activation energy 49.3 ± 0.8 kcal/mol
→ C#CC1=CCN=CC1CC=O: ΔE = 0.3 ± 0.8 kcal/mol, activation energy 56.8 ± 0.8 kcal/mol
C#CC=C.O
→ C=CC(=C)O: ΔE = -31.4 ± 0.2 kcal/mol, activation energy 52.0 ± 0.2 kcal/mol
→ C=C/C=C/O: ΔE = -29.7 ± 0.2 kcal/mol, activation energy 54.8 ± 0.2 kcal/mol
→ C#CCCO: ΔE = -11.7 ± 0.2 kcal/mol, activation energy 56.0 ± 0.2 kcal/mol
→ C=C=CCO: ΔE = -11.0 ± 0.2 kcal/mol, activation energy 58.8 ± 0.2 kcal/mol
→ C#CC(C)O: ΔE = -11.2 ± 0.2 kcal/mol, activation energy 59.1 ± 0.2 kcal/mol
→ CC=C=CO: ΔE = -13.0 ± 0.2 kcal/mol, activation energy 61.6 ± 0.2 kcal/mol
C#CC1CCC1.O
→ C=C(O)C1CCC1: ΔE = -30.2 ± 0.3 kcal/mol, activation energy 53.3 ± 0.3 kcal/mol
→ O/C=C/C1CCC1: ΔE = -26.6 ± 0.3 kcal/mol, activation energy 57.4 ± 0.3 kcal/mol
→ C#CCCCCO: ΔE = -15.1 ± 0.3 kcal/mol, activation energy 77.7 ± 2.0 kcal/mol
→ C#CC(C)CCO: ΔE = -16.3 ± 0.3 kcal/mol, activation energy 89.1 ± 2.0 kcal/mol
C#CC#C.O
→ C#C/C=C/O: ΔE = -27.9 ± 0.2 kcal/mol, activation energy 52.1 ± 0.2 kcal/mol
→ C#CC(=C)O: ΔE = -26.8 ± 0.2 kcal/mol, activation energy 55.4 ± 0.2 kcal/mol
→ C=C=C=CO: ΔE = -18.7 ± 0.2 kcal/mol, activation energy 56.9 ± 0.2 kcal/mol